Isomers by computed energy, kcal/mol (gas phase, electronic energies; best shapes found)

isomer,energy
CN1C[C@H]2CC[C@@H]1C2,0.0
CN(C)C1CC=CC1,11.4 ± 0.6
[CH2-][NH+]1CC2CCC1C2,55.4 ± 0.6

isomer,energy
C#C/C=C\N,0.0
C=C=CC=N,0.9 ± 0.4
[C-]1=C[NH2+]C=C1,48.5 ± 0.4

isomer,energy
CO[Si](C)(Cl)C=C(C)C,0.0
CO[SiH](Cl)CC=C(C)C,12.6 ± 0.6
CO[SiH](C=C(C)C)CCl,47.4 ± 0.6

isomer,energy
C#Cc1oc(=O)[nH]c1C=O,0.0
C#CC(=O)c1coc(=O)[nH]1,0.9 ± 0.7
C#CC(=O)C1=NC(=O)OC1,12.5 ± 0.7
C#CC(=O)C(C=O)N=C=O,17.9 ± 0.7
O=C=C=CO/C=C\N=C=O,23.3 ± 0.7
O=C=C=CO/C=C/N=C=O,24.0 ± 0.7
O=C=C=CC(=O)/N=C/C=O,32.5 ± 0.7
O=C=C=CC(=O)/N=C\C=O,34.8 ± 0.7

isomer,energy
C=C(O)/C(C)=N/CN,0.0
C=C(O)/C(C)=N\CN,2.4 ± 0.6
CC1=C(O)CN1CN,18.9 ± 0.6
C[C@]12O[C@H]1CN2CN,27.5 ± 0.6

isomer,energy
CC(=O)C1(O)OCC=CB1O,0.0
CC(=O)[C@]12OC[C@H](CB1O)O2,1.7 ± 0.8
CC(=O)C(=O)B(O)/C=C\CO,11.6 ± 0.8

isomer,energy
C=CC#CC#CC,0.0
C=C=C=C=CC=C,9.3 ± 0.3
C=CC#CC1=CC1,24.8 ± 0.3
CC=C=C=C1C=C1,39.5 ± 0.3

isomer,energy
CC1(C)NC(N)CO1,0.0
C[C@H]1COC[C@H](N)N1,5.6 ± 0.6
C=C(C)NC(N)CO,9.8 ± 0.6

isomer,energy
C=C1OCC(C)N1C=O,0.0
O=CN1[C]CCC1CO,34.1 ± 0.6
C#CN(C=O)C(C)CO,34.2 ± 0.6
C#CN1[C@@H](C)CO[C@H]1O,40.0 ± 0.6
CC1COC[C]N1C=O,43.3 ± 0.6

isomer,energy
CCO/C(C)=C1\CC(C)=N1,0.0
C=C(C)/N=C\C(=C)OCC,0.2 ± 0.7
C=C(C)N=C=C(C)OCC,10.6 ± 0.7